[1,5] shift of a group: 6 computed examples (electronic energies, gas phase; closed-shell steps only)

barrier in kJ/mol
C=C1C/C1=C(\F)C(C)Cl → C/C=C(/F)C1=C(CCl)C1: 186 ± 3
C=C/C(C)=C(/N)OC → CC/C=C(/C)C(N)=O: 204 ± 9
CC(=N)/C(S)=C1\NC(=O)C1=O → CC1=C(S)C(=C=O)NC(=O)N1: 283 ± 3
C=C(C)/C(=C\NC)CC → CC/C(C)=C(\C=N)CC: 300 ± 3
CC#C/C(C)=N\C1=CC1C → CC#CC(C)(C)N=C1C=C1: 331 ± 3
CN1C=C(C#N)OC(F)C1=O → C/N=C/C1=C=NC(=O)C(F)O1: 455 ± 3